Easiest reactions found, calculated (gas phase, electronic energies; products apart; from a machine-learned potential)

CC1(C(=O)C(=O)CS)CS1
1. C[C@]1([C@@]2(O)SCC2=O)CS1; barrier 150 ± 3 kJ/mol   energy change 7 ± 3 kJ/mol
2. C[C@]1([C@]2(O)SCC2=O)CS1; barrier 161 ± 3 kJ/mol   energy change 12 ± 3 kJ/mol
3. C[C@]1(C(=O)[C@@]2(O)CS2)CS1; barrier 175 ± 3 kJ/mol   energy change 24 ± 3 kJ/mol
4. C[C@]1([C@]2(O)O/C2=C/S)CS1; barrier 210 ± 3 kJ/mol   energy change 136 ± 3 kJ/mol
5. CC(C=S)C(=O)C(=O)CS; barrier 224 ± 3 kJ/mol   energy change 18 ± 3 kJ/mol
6. C/C(=C/S)C(=O)C(=O)CS; barrier 234 ± 9 kJ/mol   energy change 4 ± 3 kJ/mol
7. C=S.CC1(C(=O)C=O)CS1; barrier 297 ± 9 kJ/mol   energy change 144 ± 3 kJ/mol